Isomers by computed energy, kJ/mol (gas phase, electronic energies; best shapes found; ±3 kJ/mol)

| isomer | energy |
|---|---|
| C=C(CCl)C(=C)C(C)C | 0 |
| CC(C)C1=C(CCl)CC1 | 13 |
| C=C1[C@@H](Cl)[C@@]1(C)C(C)C | 68 |